Easiest computed reactions found for Fc1ccccc1, by partner (gas phase, electronic energies; relative to the pair in contact; products in contact; machine-learned potential, ±3 kJ/mol)

| partner | products | barrier (kJ/mol) | reaction energy (kJ/mol) |
|---|---|---|---|
| tert-butyl cation | CC(C)(C)C1C=C[CH+]C=C1F | 8 | -7 |
| nitronium | O=[N+]1O[C@@H]2C=C[C@@]1(F)C=C2 | 57 | 26 |
| hydroxide | Fc1c[c-]ccc1.O | 20 | 14 |
| hydronium | FC1=C[CH+]C=CC1.O | 17 | -1 |
| methaniminium | F[C@@]12C=C[C@@H](C=C1)C[NH2+]2 | 69 | 25 |
| methoxymethyl cation | C[O+]1C[C@H]2C=C[C@@H]1C(F)=C2 | 81 | 69 |